Lowest calculated barriers found (electronic energies, gas phase; relative to the pair in contact; products in contact; closed-shell steps only; from a machine-learned potential)

From N#C/C=C\CN.[Cl-]
- NC/C=C\Cl.[C-]#N: barrier 286 ± 2 kJ/mol; energy change 164 ± 2 kJ/mol
- C#CCN.Cl.[C-]#N: barrier 335 ± 2 kJ/mol; energy change 271 ± 2 kJ/mol

From CP(C)/C=C\C#N.[C-]#N
- C#N.CP(C)/C=[C-]\C#N: barrier 55 ± 3 kJ/mol; energy change 52 ± 3 kJ/mol
- CP(C)(=C=[N-])/C=C\C#N: barrier 117 ± 3 kJ/mol; energy change 98 ± 3 kJ/mol
- CP(C)/C=C\[C-]=N/C#N: barrier 180 ± 3 kJ/mol; energy change 129 ± 3 kJ/mol

From CC(=O)[O-].N#C/C=C/C#N
- CC(=O)O.N#C/[C-]=C/C#N: barrier 18 ± 3 kJ/mol; energy change 13 ± 3 kJ/mol

From N#C/C=C/Br.[Cl-]
- C#CC#N.Cl.[Br-]: barrier 137 ± 2 kJ/mol; energy change 20 ± 2 kJ/mol
- Cl/C=C\Br.[C-]#N: barrier 298 ± 2 kJ/mol; energy change 144 ± 2 kJ/mol
- C#C.N#CCl.[Br-]: barrier 315 ± 2 kJ/mol; energy change 144 ± 3 kJ/mol

From C/C=C/C#N.[CH2-]C#N
- C/C=[C-]/C#N.CC#N: barrier 42 ± 2 kJ/mol; energy change 7 ± 2 kJ/mol
- C/[C-]=C/C#N.CC#N: barrier 78 ± 2 kJ/mol; energy change 45 ± 2 kJ/mol
- C/C=C/[C-]=N\CC#N: barrier 165 ± 2 kJ/mol; energy change 140 ± 2 kJ/mol
- C#C[N-]C(C)CC#N: barrier 173 ± 2 kJ/mol; energy change 53 ± 2 kJ/mol

From CC(=O)O/C=C\C#N.[CH2-]C#N
- CC(=O)[O-].N#C/C=C\CC#N: barrier 15 ± 3 kJ/mol; energy change -167 ± 3 kJ/mol
- C=C([O-])O/C=C\C#N.CC#N: barrier 22 ± 3 kJ/mol; energy change -83 ± 3 kJ/mol
- CC#N.CC(=O)O/[C-]=C\C#N: barrier 41 ± 3 kJ/mol; energy change -1 ± 3 kJ/mol

From C=CC#N.[C-]#N
- N#C[CH-]CC#N: barrier 56 ± 2 kJ/mol; energy change -5 ± 2 kJ/mol
- [CH2-]C(C#N)C#N: barrier 125 ± 2 kJ/mol; energy change 109 ± 2 kJ/mol
- C=C/[C-]=N\C#N: barrier 202 ± 2 kJ/mol; energy change 142 ± 2 kJ/mol

From N#C/C=C\[SiH3].[Br-]
- N#C[CH-]C[SiH2]Br: barrier 259 ± 9 kJ/mol; energy change 32 ± 2 kJ/mol
- C#C[SiH3].[Br-].[C-]#[NH+]: barrier 313 ± 2 kJ/mol; energy change 140 ± 2 kJ/mol